Lowest calculated barriers found (electronic energies, gas phase; reactants and products apart)

reaction, reaction energy, barrier (eV)
SCC1=NC(Cl)CC1>>Cl.SCC1=CCC=N1,+0.77 ± 0.02,1.78 ± 0.02
SCC1=NC(Cl)CC1>>SCC1(Cl)CCC=N1,+0.03 ± 0.02,1.90 ± 0.02
SCC1=NC(Cl)CC1>>Cl.SCC1=NC=CC1,+0.74 ± 0.02,1.97 ± 0.03
SCC1=NC(Cl)CC1>>Cl.S/C=C1/CCC=N1,+0.72 ± 0.02,2.21 ± 0.02
SCC1=NC(Cl)CC1>>C=C1CCC(Cl)=N1.S,+0.81 ± 0.02,2.94 ± 0.09
SCC1=NC(Cl)CC1>>S/C=C1\CCC(Cl)N1,+0.07 ± 0.02,3.00 ± 0.02
C=C/N=C(\C)S.CC1NC1(Br)Br>>C/C(S)=N\[C@H](C)N1[C@@H](C)C1(Br)Br,-0.88 ± 0.04,1.88 ± 0.04